Substituent effects on [R]CO[O-] (loss of hydroxide), computed (gas phase, electronic energies; products in contact; lowest routes found; from a machine-learned potential, ±1.3 kJ/mol)

R = fluoro: [O-]OCF → O=CF.[OH-]

| R | barrier relative to R = H (kJ/mol) | reaction energy (kJ/mol) |
|---|---|---|
| acetoxy | -1 | -162 |
| propynyl | -31 | -150 |
| cyclobutyl | -4 | -158 |
| vinyl | -29 | -244 |
| benzyl | 5 | -246 |
| dimethylamino | 10 | -228 |
| nitro | -42 | -104 |
| phenoxy | 3 | -231 |
| amino | 24 | -218 |
| acetamido | 23 | -135 |
| H | 0 | -140 |
| aminomethyl | 7 | -228 |
| allyl | 7 | -238 |
| difluoromethyl | -1 | -173 |
| methoxymethyl | 10 | -223 |
| methylthio | -22 | -245 |
| methyl | 6 | -240 |
| ethyl | 4 | -239 |
| 4-nitrophenyl | -47 | -193 |
| oxiranyl | -14 | -223 |
| 2-thienyl | -13 | -229 |
| cyclopropyl | -7 | -166 |
| fluoromethyl | -17 | -210 |
| chloromethyl | -18 | -222 |
| methoxy | 7 | -299 |
| 4-methylphenyl | -28 | -250 |
| fluoro | 7 | -159 |
| propargyl | 19 | -115 |
| ethynyl | -35 | -212 |
| isopropenyl | -25 | -247 |
| isopropyl | 2 | -150 |
| 4-methoxyphenyl | -24 | -265 |
| 2-furyl | -31 | -248 |
| tert-butyl | -2 | -159 |
| hydroxymethyl | 38 | -195 |
| dimethylphosphino | -12 | -217 |
(R = H: 131 kJ/mol)